Calculated relative energies of isomers, kJ/mol (electronic energies, gas phase; best shapes found)

C=N/C(=C\S)SN  0
C=NC1(SN)CS1  6 ± 2
C/N=C(\C=S)SN  9 ± 2
CN/C(=C\[S-])[S+]=N  30 ± 2
C/N=C(\C=[SH+])S[NH-]  185 ± 2

C#CCS(C)(=O)=O  0
CS1(=O)=CC=CO1  87 ± 2
C=S1(=O)CC=CO1  97 ± 2
C#CC=S(C)(=O)O  161 ± 2
C#CCS(=C)(=O)O  197 ± 2

C1O[C@H]2O[C@H]2S1  0
O=CC1OCS1  16 ± 2
C1=COSCO1  35 ± 2
O=C=COCS  47 ± 2
O=C/C=[O+]/C[S-]  171 ± 9

C=C(C)/C=C(\C)C=S  0
C=CC/C=C(\C)C=S  19 ± 2
C=C1CC1/C(C)=C\S  106 ± 2